Isomers, calculated energies in eV (electronic energies, gas phase; best shapes found)

| isomer | energy |
|---|---|
| C[C@@]12OC[C@@H](CC1=S)O2 | 0.00 |
| C=C(O)CC(=S)C(C)=O | 0.17 ± 0.03 |
| C=C1OCC(O)CC1=S | 0.47 ± 0.03 |
| C=C(OCC=O)C(C)=S | 0.91 ± 0.03 |
| C=C(OC)C(=S)CC=O | 0.91 ± 0.03 |
| CC1=[O+]CC(O)C=C1[S-] | 1.26 ± 0.09 |
| C#CC(=S)CC(O)CO | 1.68 ± 0.03 |
| SC1=C2COC(CO2)C1 | 2.47 ± 0.03 |

---

| isomer | energy |
|---|---|
| CC[C@@H](S)O[C@H]1CNCN1 | 0.00 |
| CCC(S)O/C=N\CNC | 0.44 ± 0.03 |
| C=N[C@H](CN)O[C@H](S)CC | 0.46 ± 0.03 |

---

| isomer | energy |
|---|---|
| CC(C)(O)C(=N)CCl | 0.00 |
| C=C(O)C(C)(N)CCl | 0.14 ± 0.02 |
| C[C@@]1(O)C[C@@]1(N)CCl | 0.61 ± 0.02 |
| C[C@@]1(O)[CH-][C@@]1([NH3+])CCl | 3.28 ± 0.02 |
| C[C-]([OH2+])CC(=N)CCl | 3.31 ± 0.03 |

---

| isomer | energy |
|---|---|
| C/N=C\C(=N)C(N)(N)F | 0.00 |
| CN=C=C(N)C(N)(N)F | 0.35 ± 0.03 |
| C=N[C]C(N)C(N)(N)F | 1.14 ± 0.03 |

---

| isomer | energy |
|---|---|
| O=C1NCN2C=C[SiH]1C2=O | 0.00 |
| C=NC(=O)[SiH]1CC=NC1=O | 0.29 ± 0.03 |
| O=C1N2C=C[SiH]1C(O)=NC2 | 0.34 ± 0.03 |
| O=C1N2C=C[Si]1=C(O)NC2 | 1.12 ± 0.03 |

---

| isomer | energy |
|---|---|
| NCCC(=O)CC(=O)Br | 0.00 |
| NC/C=C(/O)CC(=O)Br | 0.50 ± 0.03 |
| N/C=C/C(O)(Br)CC=O | 0.62 ± 0.03 |
| NC[C@@H]1C(=O)C[C@]1(O)Br | 0.74 ± 0.03 |
| [NH3+]C/C=C(O)\C=C(/[O-])Br | 1.38 ± 0.03 |
| N/C=C/[C@@]1(O)C[C@]1(O)Br | 1.54 ± 0.03 |

---

| isomer | energy |
|---|---|
| N[C@@H]1C=NO[C@@](N)(P)C1 | 0.00 |
| N=C(P)CC(N)CN=O | 0.98 ± 0.03 |
| N/C(P)=C/C(N)CN=O | 1.10 ± 0.03 |
| NC([CH-]C([NH3+])=P)CN=O | 2.43 ± 0.03 |

---

| isomer | energy |
|---|---|
| O=C1SN[C@@H]2[C@H]1CN2C(=O)Cl | 0.00 |
| O=C1OC(Cl)=NC/C1=C\NS | 0.41 ± 0.03 |
| C=C1C(=O)OC(Cl)=NC1NS | 0.66 ± 0.03 |
| O=C=C1CN(C(=O)Cl)C1NS | 1.32 ± 0.03 |
| O=C(Cl)N(/C=[NH+]\S)CC#C[O-] | 3.17 ± 0.03 |

---

| isomer | energy |
|---|---|
| NCC(=S)CC1CN=N1 | 0.00 |
| S=C1CNN2NCC2C1 | 0.32 ± 0.03 |
| S[C@@]12C[C@@H]3CNN3N1C2 | 1.22 ± 0.03 |
| S=C1C[N-]N2[NH2+]CC2C1 | 2.64 ± 0.03 |

---

| isomer | energy |
|---|---|
| C=C/C=N/C(F)=C=O | 0.00 |
| CC#C/N=C(\F)C=O | 0.06 ± 0.02 |
| C=CC1=NC1(F)C=O | 0.13 ± 0.02 |
| CC=C=NC(F)=C=O | 0.62 ± 0.02 |
| CC1C#[N+]C(F)=C1[O-] | 1.20 ± 0.09 |